Partners for C=C/C=C/C#CC: lowest computed barriers found (gas phase, electronic energies; relative to separate molecules; closed-shell steps only; from a machine-learned potential)

| partner | products | barrier (kcal/mol) | reaction energy (kcal/mol) |
|---|---|---|---|
| nitrone | C=C[C@@H]1ON(C)C[C@H]1C#CC | 13.5 ± 0.8 | -24.1 ± 0.8 |
| N,N-dimethylvinylamine | CC#C[C@@H]1C=CCC[C@H]1N(C)C | 22.3 ± 0.8 | -32.0 ± 0.8 |
| hydrogen chloride | CC#CC(Cl)/C=C\C | 28.2 ± 0.6 | -8.8 ± 0.6 |
| hydrogen cyanide | CC#CC1C=CCC=N1 | 28.3 ± 0.7 | -17.1 ± 0.6 |
| methyl vinyl ether | C=C[C@@H]1C=C=C(C)C[C@H]1OC | 33.3 ± 0.4 | -6.1 ± 0.4 |
| methanol | C=CC(C=C=CC)OC | 59.5 ± 0.5 | -7.3 ± 0.4 |